[1,5] shift of a group, calculated barrier and reaction energy (gas phase, no zero-point energy; closed-shell steps only; from a machine-learned potential, ±0.7 kcal/mol)

barrier, reaction energy in kcal/mol
C[C@@H]1/C(=C/C(Cl)=C=C=O)[C@@H]1C>>C/C=C1\C=C(Cl)C(=C=O)C1C  23.6  -46.3
OCC1=CC=CC1Cl>>OCC1=CC(Cl)C=C1  35.0  +0.4
OCOC#CC(=S)Cl>>O=C=C=C(Cl)SCO  37.1  -19.1
CC1=CN=C2SCCCC12>>CC1=CC2(CCCS2)N=C1  41.6  +0.7
CO/C(F)=N\C(=N)F>>CN/C(F)=N\C(=O)F  50.0  -24.8
COC1=CN=N[C@@H](O)[C@@]1(O)Br>>CO[C@]1(O)C=NN=C[C@@]1(O)Br  56.2  -2.2
C#C/C=C(/Cl)C(=C)S>>C=C=C(Cl)C=C=CS  56.8  +12.5
CC1=CN=C2SCCCC12>>CC12C=NC(=C1)SCCC2  56.9  +30.5
C#CC(S)=C=C(C)F>>CC#CC(S)=C=CF  68.0  +0.1
C[C@@H]1/C(=C/C(Cl)=C=C=O)[C@@H]1C>>CC(=C=O)/C(Cl)=C\C1=CC1C  76.2  +2.8
C#C/C(C)=C(/C(=C)O)N(C)[SiH3]>>C=C(O)/C(=N\[SiH3])C(C)=C=CC  78.8  -8.9
FC#CC1=NCNCO1>>C=NC1=C=C(F)NCO1  84.0  +7.2